Computed reactions, easiest found (gas phase, electronic energies; products apart; closed-shell steps only)

Reactions of CCC(C)(C)S

| product | barrier (kcal/mol) | reaction energy (kcal/mol) | kind |
|---|---|---|---|
| C=C(C)CC.S | 62.7 ± 0.5 | +20.9 ± 0.4 | loss of hydrogen sulfide |
| CC=C(C)C.S | 65.8 ± 0.4 | +19.9 ± 0.4 | loss of hydrogen sulfide |
| CC.CC(C)=S | 76.3 ± 0.4 | +18.5 ± 0.4 | loss of ethane |
| CC(C)(C)CS | 87.8 ± 0.4 | -0.1 ± 0.4 |  |
| C.CCC(C)=S | 88.1 ± 2.0 | +16.1 ± 0.4 | loss of methane |